Loss of hydrogen chloride: 6 computed examples (gas phase, no zero-point energy; products apart; closed-shell steps only; from a machine-learned potential, ±0.6 kcal/mol)

(barrier, reaction energy; kcal/mol)
O[C@]1(Cl)CCS[C@@H](Cl)S1>>Cl.O=C1CCSC(Cl)S1  30.6  3.9
C[C@@H]1C[C@H]([C@H]([SiH3])Cl)C1>>C[C@@H]1C[C@H](C=[SiH2])C1.Cl  72.3  36.4
C[Si@H]1CC[C@@](P)(Cl)C1>>C[SiH]1CCC(=P)C1.Cl  47.0  15.1
CN(C)[C@H](N)[C@@](C)(O)Cl>>C=C(O)C(N)N(C)C.Cl  40.4  24.1
C=C(C)[C@H](SC)[C@H](C)CCl>>C=C(C)C(SC)C(=C)C.Cl  61.2  18.4
C=C(Cl)C(C)OC>>C#CC(C)OC.Cl  86.7  32.6